Isomers, calculated energies in kcal/mol (gas phase, no zero-point energy; best shapes found; machine-learned potential)

C=C[C@@]1(CN)C(=C=P)[C@H]1C < C=C=C(CN)C(C)C#CP < C#C[C@@]1(CN)/C(=C/P)[C@H]1C
0, 1 ± 1, 8 ± 1

O=C1S[C@@H]2C=C(O)CC[C@H]12 < O=C=C1CCC(O)=CC1S < O=C=C1CC[C@@H](O)[C@@H]2S[C@H]12 < O=C=C1CC[C@@]2(O)C[C@@H]1S2 < [O+]#C[C@@H]1CCC(O)=C[C@H]1[S-] < OC#CCC/C(O)=C\C=S < O=C1[C@@]23CC[C@]1(O)[C@H]2[C@@H]3S
0, 20 ± 1, 22 ± 1, 23 ± 1, 57 ± 2, 62 ± 1, 80 ± 1

C=C(F)/C(=C\C=N\C)CO < C=C(F)C(=C=CNC)CO < C=C(F)C1=C(CNC)OC1 < C/N=C\C1=C(CO)C1(C)F
0, 17 ± 1, 19 ± 1, 26 ± 1

CC1C=CC2(CCCC2)C1 < C[C@@H]1C[C@@H]1C=C1CCCC1 < CC(C)C=C=C1CCCC1 < C=CCC(=C)/C=C/C(C)C
0, 21 ± 1, 25 ± 1, 28 ± 1

COC(=O)c1cc[nH]c1C < COC(=O)C1=CCN=C1C < COC(=O)C1=CC=NC1C
0, 16 ± 1, 19 ± 1

CC(C)(N)NC(=S)/C=N/PS < CC(C)(N)NC(S)=C=NPS < CC(C)(N)[NH2+]C([S-])=C=NPS
0, 33 ± 1, 47 ± 1

CC/C(=C/OCN)C(=O)Br < CC/C(C=O)=C(\Br)OCN < CC/C(=C/O)C(Br)OC=N < CC/C(=C\[O-])C(Br)OC=[NH2+]
0, 4 ± 1, 5 ± 1, 61 ± 2

CC[C@@H]1CC[C@@H](C)C1 < C/C=C\CC(C)CC < CC[C@@H]1C[C@H](C)[C@H]1C
0, 15 ± 1, 16 ± 1

CC1(C=O)CCSC1 < CCSCC(C)=C=O < CCS[C@@H]1C(=O)[C@@H]1C < CC1([C]O)CCSC1
0, 19 ± 1, 38 ± 1, 52 ± 1

CCN(N)COC(C)=O < CC1(O)CCN(N)CO1 < CC(=O)CCN(N)CO < C/C(O)=C/CN(N)CO
0, 2 ± 1, 10 ± 1, 15 ± 1